Loss of butadiene: 7 computed examples (electronic energies, gas phase; products apart; closed-shell steps only; from a machine-learned potential, ±0.6 kcal/mol)

barrier, reaction energy in kcal/mol
C=C=CCOCSN>>C=CC=C.NSC=O  45  -17
C=CCCO[SiH2]Br>>C=CC=C.O[SiH2]Br  63  10
C=CCCO[SiH2]CCl>>C=CC=C.O[SiH2]CCl  65  8
C=CCCO[SiH2]C>>C=CC=C.C[SiH2]O  67  9
C=CCCO[SiH2]C(C)C>>C=CC=C.CC(C)[SiH2]O  67  9
C=CCCO[SiH3]>>C=CC=C.O[SiH3]  67  10
C=CCCO[SiH2]P(C)C>>C=CC=C.CP(C)[SiH2]O  68  10